Calculated reactions (gas phase, electronic energies; relative to separate molecules; ±0.6 kcal/mol)

reaction, barrier (kcal/mol)
NC(=S)C=O.OC(O)S >> NC(=S)[C@H](O)O[C@H](O)S  34
NC(=S)C=O.OC(O)S >> NC(=S)C(O)SC(O)O  34
CC12C=C(Cl)C=C1C2 >> C=C1C=C(Cl)C=C1C  1
CC12C=C(Cl)C=C1C2 >> CC12C=C1C=C(Cl)C2  59
CC12C=C(Cl)C=C1C2 >> CC1C(Cl)=CC2=C1C2  65
CN[C@H](S)[C@](O)(F)CCCl >> C[NH2+][C@H]([S-])[C@](O)(F)CCCl  28
CN[C@H](S)[C@](O)(F)CCCl >> CNC(S)/C(O)=C/CCl.F  63
CN[C@H](S)[C@](O)(F)CCCl >> CNC(S)/C(F)=C/CCl.O  82
CN[C@H](S)[C@](O)(F)CCCl >> CCCl.CNC(S)C(=O)F  89